Calculated reactions, lowest barriers found (gas phase, no zero-point energy; products apart; machine-learned potential, ±3 kJ/mol)

product, barrier, reaction energy (kJ/mol)

Reactions of C=N/C(=N\C)C(O)(CC)CC
CCC(O)(CC)C1=NCN1C	223	44
CCC(=O)CC.CN=C=NC	238	44
CCC1(CC)OCN/C1=N\C	244	-48
C=NC(=N\C)/C(=C/C)CC.O	319	64

---

Reactions of C=C(C)C(C)CC#CCl
C=C=C(Cl)C/C(C)=C\C	131	-30